Isomers, calculated energies in kcal/mol (gas phase, no zero-point energy; best shapes found)

isomer,energy
CSC(O)COP(=O)(O)O,0.0
CSC1COP(O)(O)(O)O1,9.1 ± 0.7
COP(=O)(O)OCC(O)S,13.1 ± 0.7
CSC1(O)COP1(O)(O)O,37.2 ± 0.7

isomer,energy
C=CC[C@@H]1CCC[C@H]1C,0.0
C=CCC(CC)C(=C)C,13.9 ± 0.4
C=CCC/C(C)=C/CC,14.3 ± 0.4

isomer,energy
NCC(O)PCl,0.0
NCC=[PH](O)Cl,6.8 ± 0.4
NCPC(O)Cl,15.6 ± 0.4

isomer,energy
CC1(C)CC=CO1,0.0
CC(C)/C=C\C=O,4.9 ± 0.3
CC(C)=CCC=O,4.9 ± 0.3
C=C(C)CCC=O,5.9 ± 0.3
CC1(C)CC1C=O,8.4 ± 0.3
C=C(C)C/C=C\O,12.3 ± 0.3
CC1=[O+][CH-]C(C)C1,49.5 ± 0.3